Addition: 15 computed examples (electronic energies, gas phase; relative to separate molecules; closed-shell steps only)

(reaction energy, barrier; eV)
C=C1CC1F.O=NC1=CC1=O>>O=C1C=C1NOCC1=C(F)C1  -0.69 ± 0.03  1.46 ± 0.09
COCOCS.c1ccoc1>>COCOCSC1CC=CO1  -0.10 ± 0.03  2.41 ± 0.04
COCOCOC(C)=O.NO>>COCOCOC(C)(O)ON  -0.04 ± 0.03  1.97 ± 0.03
C1=C[C@@H]2S[C@H]12.C=CC(=N)CF>>C[C@H](C(=N)CF)[C@@H]1C=C2S[C@H]21  0.74 ± 0.03  2.70 ± 0.03
COCOCOC(C)=O.P>>COCOCOC(C)OP  0.09 ± 0.03  3.01 ± 0.03
C=CC(=C)OC.COCOCF>>C=C[C@](C)(OC)[C@H](F)OCOC  -0.71 ± 0.04  3.90 ± 0.09
C=COC.COCOCC#N>>COCOC=C=NC(C)OC  0.39 ± 0.03  1.85 ± 0.03
CC#CCOCOC.CC(=O)O>>COCOC=C=C(C)C(C)(O)O  0.23 ± 0.02  1.97 ± 0.02
C#[N+][O-].COCOC[Si](C)(C)C>>C[Si](C)(C)COCOC/C=N\O  -1.36 ± 0.04  2.43 ± 0.04
C=COC.COCOCC(N)=O>>COCOC(C[CH-][OH+]C)C(N)=O  2.01 ± 0.04  3.84 ± 0.04
CC#CCOCOC.Oc1ccccc1>>COCOC/C=C(\C)C1C=CC=CC1=O  -0.57 ± 0.03  1.61 ± 0.03
C=C/C=C/OC.COCOCS>>C/C=C\[C@H](OC)[C@H](OC)OCS  -0.78 ± 0.04  2.52 ± 0.09
C=CC(=C)C.COCOCC(F)(F)F>>C/C=C(/C)CC(OCOC)C(F)(F)F  -0.93 ± 0.04  2.53 ± 0.10
C#N.COCOCC(C)C>>[CH]NC(C)(C)COCOC  1.39 ± 0.03  3.88 ± 0.03
Br.COCOCc1ccc(C#N)cc1>>COCOCC1=CCC(Br)(C#N)C=C1  0.89 ± 0.04  2.26 ± 0.05